Loss of ethane: 12 computed examples (electronic energies, gas phase; products apart; closed-shell steps only; from a machine-learned potential)

reaction energy, barrier in kcal/mol
CCC/C(=C(\O)CC)N(C)C → C=C(C(=O)CC)N(C)C.CC: 7.2 ± 0.8, 65.9 ± 0.8
CCC(=O)C(C)CNC → CC.CNCC(C)=C=O: 29.3 ± 0.6, 88.7 ± 0.6
C=C1CCOC(CC)(NC)O1 → C=C1CCO/C(=N\C)O1.CC: 17.8 ± 0.8, 107.5 ± 0.8
CC[C@@H](C)S[C@@](O)(CC)NC → CC.CCC(C)SC(=O)NC: -10.3 ± 0.8, 86.1 ± 0.8
CCO[C@@H](C)O[C@]([SiH3])(S)CN → CC.C[C@@H]1O[SiH2][C@@](S)(CN)O1: -31.9 ± 0.8, 71.5 ± 0.8
CCC(C)(CBr)C(C)C → C=C(CBr)C(C)C.CC: 21.3 ± 0.6, 110.6 ± 0.6
CCC1CCCN=N1 → C1=NN=CCC1.CC: 14.0 ± 0.6, 77.2 ± 0.6
CC[C@@H](O)C[C@H](S)Cl → CC.O=CCC(S)Cl: 16.5 ± 0.6, 92.0 ± 0.6
CCC1(N)NCCC1=S → CC.N=C1NCCC1=S: 9.1 ± 0.6, 84.8 ± 0.6
CCC/C(=C(\O)CC)N(C)C → CC.CCCC(=C=O)N(C)C: 20.9 ± 0.8, 88.8 ± 0.8
CCOC(=[PH]=[B-]1CC1)C(C)=[OH+] → CC.CC(=O)C(=O)PB1CC1: -2.4 ± 0.8, 62.1 ± 2.1
CCCNC(=O)CBr → C=NC(=O)CBr.CC: 34.9 ± 0.6, 99.9 ± 0.6